Addition: 25 computed examples (electronic energies, gas phase; relative to separate molecules; closed-shell steps only; machine-learned potential, ±0.7 kcal/mol)

barrier in kcal/mol
- BC.O/C=C\CCl → CBC(O)CCCl: -0.4
- BO.C=C/C=C/CCl → CC(BO)/C=C/CCl: 17.1
- C1=CCC=C1.S/C=C/CCl → S=C[C@@H](CCl)[C@@H]1C=CCC1: 20.3
- C=P.CC(=O)N/C=C/CCl → C=C(N/C=C/CCl)OPC: 27.4
- C=C/C=C\OC.S/C=C\CCl → C=C[C@@H](COC)[C@@H](C=S)CCl: 28.1
- Br.CC(C)(C)/C=C/CCl → CC(C)(C)CC(Br)CCl: 32.1
- C=C/C=C/OC.[SiH3]/C=C/CCl → COC/C=C\C[SiH2]/C=C/CCl: 34.2
- Br.OCC/C=C/CCl → OCCCC(Br)CCl: 34.6
- C=CO.N#CC/C=C/CCl → C[C@@H](O)[C@H](/C=C\Cl)CC#N: 37.1
- C=CC(=C)OC.CC#C/C=C\CCl → C=C=C(/C=C\CCl)C(C)C(=C)OC: 37.1
- ClC/C=C\c1ccco1.O=CO → O=COC1CC=C(/C=C\CCl)O1: 38.1
- CC(=O)C/C=C/CCl.NO → CC(=O)CCC(CCl)NO: 43.6
- CC(=O)N/C=C/CCl.O=CO → CC(=O)NCC(CCl)OC=O: 43.8
- Cl.N#C/C=C/CCl → N#CCC(Cl)CCl: 44.0
- CC(=O)O/C=C/CCl.Cl → CC(=O)OCC(Cl)CCl: 45.5
- C=CCCl.c1cc[nH]c1 → Cl/C=C\CC1CC=CN1: 47.6
- CC(C)(C)/C=C/CCl.NO → CC(C)(C)C(CCCl)NO: 48.1
- C=CCCl.c1cc[nH]c1 → Cl/C=C/CC1C=CNC1: 48.7
- C=CN(C)C.N#CC/C=C/CCl → CN(C)CCN=C=C/C=C/CCl: 50.4
- CCO.OC/C=C/CCl → CCOC(CO)CCCl: 50.5
- O.O=C/C=C/CCl → O=CCC(O)CCl: 50.7
- CC(=O)/C=C\CCl.c1ccoc1 → O=C(/C=C\CCl)CC1C=CCO1: 58.0
- ClC/C=C/c1ccco1.O → OC(CCCl)c1ccco1: 60.3
- C=CCCl.CC(=O)O → CC(O)OC/C=C/Cl: 61.0
- F/C=C/CCl.c1cc[nH]c1 → F/C=C/[C@@H](Cl)[C@@H]1C=CCN1: 64.1